Easiest reactions found, calculated (electronic energies, gas phase; from a machine-learned potential)

# C[BH-](C)/[O+]=C/CCC#N
  CB(C)OCCCC#N   barrier 221 ± 9 kJ/mol   energy change -205 ± 3 kJ/mol